Computed reactions, easiest found (gas phase, electronic energies; products apart; from a machine-learned potential, ±1.9 kJ/mol)

From CS(=O)(=O)CC(O)(O)S(C)(=O)=O
* CS(=O)(=O)CC(=O)S(C)(=O)=O.O, barrier 222 kJ/mol, ΔE = +79 kJ/mol
* CS(=O)(=O)C(O)(O)C=S(C)(=O)O, barrier 259 kJ/mol, ΔE = +160 kJ/mol
* C=S(=O)(O)CC(O)(O)S(C)(=O)=O, barrier 276 kJ/mol, ΔE = +204 kJ/mol

---

From CC(=O)OC(O)(O)CC(C)C
* CC(=O)O.CC(C)CC(=O)O, barrier 56 kJ/mol, ΔE = -12 kJ/mol
* CC1(C)CC(O)(O)OC1(C)O, barrier 347 kJ/mol, ΔE = +14 kJ/mol
* CC(=O)OC(=O)O.CC(C)C, barrier 374 kJ/mol, ΔE = +20 kJ/mol
* CC(C)CC(O)(O)OCC=O, barrier 490 kJ/mol, ΔE = +115 kJ/mol